Lowest calculated barriers found (gas phase, electronic energies; reactants and products apart; closed-shell steps only; from a machine-learned potential)

Reactions of CC(C)(N)N=S.FCC12CP1N2
→ CC(C)=NSP(N)CC(=N)CF: energy change -3.28 ± 0.09 eV   Ea = 1.33 ± 0.09 eV


Reactions of CC1(N)OC/C1=N\C(=O)Cl
→ CC1(N)OC=C1N=C=O.Cl: energy change +0.45 ± 0.03 eV   Ea = 1.71 ± 0.03 eV
→ CC1(N)OC=C1/N=C(\O)Cl: energy change +0.39 ± 0.03 eV   Ea = 1.91 ± 0.03 eV
→ CC(=[NH2+])C(C=O)/N=C(\[O-])Cl: energy change -0.15 ± 0.03 eV   Ea = 1.92 ± 0.03 eV
→ CC(=N)/C(CO)=N/C(=O)Cl: energy change -0.51 ± 0.03 eV   Ea = 2.36 ± 0.03 eV
→ C=C=NC(=O)Cl.CC(N)=O: energy change 0.00 ± 0.03 eV   Ea = 2.45 ± 0.03 eV
→ N[C@@]12C[C@]1(/N=C(\O)Cl)CO2: energy change +1.04 ± 0.03 eV   Ea = 2.50 ± 0.03 eV
→ C[C@@]12N[C@]1(NC(=O)Cl)CO2: energy change +0.51 ± 0.03 eV   Ea = 2.67 ± 0.03 eV


Reactions of CCSP(C)O.S=C(S)C1CC1
→ CC(SP(C)O)C(S)(S)C1CC1: energy change -0.46 ± 0.04 eV   Ea = 2.78 ± 0.04 eV
→ CCSP(C)OSC(S)C1CC1: energy change +0.29 ± 0.04 eV   Ea = 2.82 ± 0.04 eV
→ CCSP(O)CC(S)(S)C1CC1: energy change -0.34 ± 0.04 eV   Ea = 3.16 ± 0.04 eV


Reactions of F[C@@H]1C[C@H]1P.S=CC1CC1
→ F[C@@H]1C[C@H]1PC(=S)C1CC1.[H][H]: energy change +0.19 ± 0.03 eV   Ea = 3.19 ± 0.09 eV


Reactions of C[C@@]1(Br)O[C@@H]1OC(O)(O)O
→ CC(=O)C(Br)OC(O)(O)O: energy change -0.82 ± 0.03 eV   Ea = 1.41 ± 0.03 eV
→ C[C@@]1(Br)O[C@@H]1OC(=O)O.O: energy change -0.10 ± 0.03 eV   Ea = 1.73 ± 0.03 eV
→ CC(Br)C(=O)OC(O)(O)O: energy change -1.56 ± 0.03 eV   Ea = 2.25 ± 0.09 eV
→ C=C(Br)C(O)OC(O)(O)O: energy change -0.45 ± 0.03 eV   Ea = 2.52 ± 0.03 eV


Reactions of O[C@@H]1OC2=CC[C@H]1N2
→ O=CC1CCC(=O)N1: energy change -4.07 ± 0.02 eV   Ea = 0.68 ± 0.02 eV
→ C=C[C-]1[NH+]=CC(O)O1: energy change -1.31 ± 0.03 eV   Ea = 0.96 ± 0.02 eV